Easiest reactions found, calculated (gas phase, no zero-point energy; products apart; from a machine-learned potential)

product, barrier, reaction energy (kJ/mol)

From OC[N+]1=C(N=S)S[BH2-]C1
[BH2-]1C[NH+]2COSN=C2S1	166 ± 9	-34 ± 9
OCN1CBSC1N=S	167 ± 9	-46 ± 9
C=O.S=NC1=NC[BH2-][SH+]1	229 ± 9	167 ± 9
C=[N+]1C[BH2-][S+](O)/C1=N\[S-]	262 ± 9	78 ± 9
C=O.S=NC1=[NH+]C[BH2-]S1	269 ± 9	81 ± 9
[BH2-]1CN2COSN=C2[SH+]1	277 ± 9	-21 ± 9

---

From CC(=S)/C(C)=N/C1CC1
C=C/C=N\C(C)C(C)=S	196 ± 3	-7 ± 3
C=C(/N=C/CC)C(C)=S	239 ± 3	-25 ± 3

---

From CC(=C=C1CS1)CCN
C=C(C#CCS)CCN	182 ± 3	-20 ± 3
CC(=C=C=CS)CCN	191 ± 3	6 ± 3
C=N.CC(C)=C=C1CS1	428 ± 3	90 ± 3

---

From CC/C(=C\N)CCN=N
CCC(=CN)CC.N#N	226 ± 9	-224 ± 3